Calculated reactions, lowest barriers found (gas phase, electronic energies; relative to separate molecules; ±9 kJ/mol)

From C=CC(C)N=S.OC1OC=C1F

| product | barrier (kJ/mol) | reaction energy (kJ/mol) | kind |
|---|---|---|---|
| C=C[C@H](C)N([S-])[C@@]1(F)C=[O+][C@H]1O | 74 | -50 | addition |